Isomers, calculated energies in kcal/mol (electronic energies, gas phase; best shapes found; from a machine-learned potential, ±0.5 kcal/mol)

C[C@@H]1NCO[C@H]1S  0
C=CC(S)OCN  16
NCO[C@@H]1C[C@H]1S  22